Calculated relative energies of isomers, kcal/mol (gas phase, electronic energies; best shapes found)

| isomer | energy |
|---|---|
| C=C(OCN)C(C)(C)C(C)=N | 0.0 |
| C=C(N)C(C)(C)C(=C)OCN | 3.3 ± 0.8 |
| [CH-]=C([NH3+])C(C)(C)C(=C)OCN | 70.4 ± 0.8 |

---

| isomer | energy |
|---|---|
| CC1=C(C)COC=C1 | 0.0 |
| C=C1COCC=C1C | 3.5 ± 0.3 |
| CC1=C2COCC1C2 | 57.7 ± 0.3 |

---

| isomer | energy |
|---|---|
| COc1ccc(C2CP2)cc1 | 0.0 |
| COc1ccc(/C=C\P)cc1 | 2.8 ± 0.8 |
| COC1=CC2PC=CC2=CC1 | 11.2 ± 0.8 |
| COC1=C[C@H]2C(=C[C@H]2P)C=C1 | 43.8 ± 0.8 |

---

| isomer | energy |
|---|---|
| N=C1C[C@H]2C[C@@H](Br)[C@@H]1C2 | 0.0 |
| CC1CC(=N)C=C(Br)C1 | 1.9 ± 0.6 |
| CC1C=C(Br)C=C(N)C1 | 5.6 ± 0.6 |
| CC(C)C/C(Br)=C\C#N | 8.2 ± 0.6 |
| CC1CC(N)=C=C(Br)C1 | 41.9 ± 0.6 |